Calculated reactions (gas phase, no zero-point energy; relative to separate molecules; closed-shell steps only)

product, barrier (kcal/mol)

**C=CCN(C#[O+])[BH-](C)C**
C=CC.CB(C)N=C=O	26.4 ± 0.6  (loss of propene)


**C=C=NC(Cl)(Br)CC**
C=C(Br)/N=C(/Cl)CC	36.9 ± 0.6  ([1,3] shift of a group)
C=C(Cl)/N=C(\Br)CC	43.6 ± 0.6  ([1,3] shift of a group)
C/C=C(\Cl)Br.CC#N	44.2 ± 0.6
C#C/N=C(\Br)CC.Cl	52.2 ± 0.6  (loss of hydrogen chloride)


**O=CC1CCSCN1O**
O[C@@H]1ON2CSCC[C@H]12	56.7 ± 0.6
O.O=CC1CCSC=N1	66.3 ± 0.6  (loss of water)
O/C=C1/CCSCN1O	67.8 ± 0.7
O/C=C1\CCSCN1O	74.0 ± 0.6  ([1,3] hydrogen shift)
O=CCCCSCN=O	106.9 ± 2.1


**CC(C=N)ON.ON1[SiH2]C1S**
C[C@@H](ON)[C@H](N)ON1[SiH2][C@@H]1S	33.1 ± 0.8  (addition)


**CC(C)(F)C1(C)CN1**
C=C(C)C1(C)CN1.F	57.3 ± 0.6  (loss of hydrogen fluoride)
CC(C)(F)C1(C)[CH-][NH2+]1	68.1 ± 0.6  ([1,2] hydrogen shift)
C/N=C(\C)C(C)(C)F	68.8 ± 0.6
C/N=C(/C)C(C)(C)F	69.9 ± 0.6
C=C(CN)C(C)(C)F	89.5 ± 0.6
C.CC(C)(F)C1=NC1	100.5 ± 2.1  (loss of methane)


**CNCNCOCO**
C=O.CNCNCO	49.2 ± 0.6  (loss of formaldehyde)
C=NCNC.OCO	52.7 ± 0.6
CNCNC.O=CO	62.1 ± 0.6  (loss of formic acid)
C=NC.NCOCO	66.9 ± 0.6


**CNCOC(C)(Cl)C(=O)F**
CN1COC(C)(Cl)C1=O.F	25.6 ± 0.7  (loss of hydrogen fluoride)
C/C(Cl)=C(\O)F.CNC=O	69.1 ± 0.7
C/C(Cl)=C(/O)F.CNC=O	71.5 ± 0.7
CC(Cl)OCN(C)C(=O)F	76.0 ± 0.7


**C=C=C[C@@]12C[C@]1(F)S2**
C=C=CC(=S)C(=C)F	25.1 ± 0.6
C#C/C=C1\CC1(F)S	47.8 ± 0.6


**COP(C)(=O)OCC1CO1**
COP12(C)OCC(CO1)O2	59.0 ± 0.7
COP(C)(=O)OCC(C)=O	61.1 ± 2.1
COP(C)(=O)O/C=C/CO	65.6 ± 0.7
C=P(O)(OC)OCC1CO1	67.7 ± 0.7  ([1,3] hydrogen shift)
COP1(C)(O)OC1C1CO1	68.7 ± 0.7
CP1(O)(OCC2CO2)CO1	69.7 ± 0.7
COP1(=O)CCC(O)CO1	83.8 ± 2.1


**COCOP(C)(=O)OC**
C=P(O)(OC)OCOC	66.0 ± 0.6  ([1,3] hydrogen shift)
COP1(C)(O)COCO1	67.2 ± 0.6
COCOP1(C)(O)CO1	68.4 ± 0.6
COC=O.CO[PH](C)=O	85.0 ± 0.6


**COCCP(=O)(OC)OC**
COCC=P(O)(OC)OC	64.8 ± 0.7  ([1,3] hydrogen shift)
COCCP1(O)(OC)CO1	69.5 ± 0.7
COP1(O)(OC)CCOC1	69.6 ± 0.7
COP1(OC)(OC)CCO1	85.9 ± 0.7
C=P(OC)(OC)OCOC	86.5 ± 0.7  ([1,3] shift of a group)
C=O.COCC[PH](=O)OC	100.9 ± 0.7  (loss of formaldehyde)


**COP(=O)(CCO)OC**
COP1(O)(OC)CCO1	34.4 ± 0.6
C=CP(=O)(OC)OC.O	67.2 ± 0.7  (loss of water)
COP(O)(=CCO)OC	67.2 ± 0.6  ([1,3] hydrogen shift)
COP1(O)(CCO)CO1	67.6 ± 0.6
C=O.COP(C)(=O)OC	96.9 ± 0.7  (loss of formaldehyde)